Calculated relative energies of isomers, eV (gas phase, no zero-point energy; best shapes found; machine-learned potential, ±0.03 eV)

C[C@@]1(N)C=CCN[C@H]1F  0.00
C/C(N)=C/CC/N=C/F  0.45
C=CCNC(F)C(C)=N  0.73
CC(=N)/C=C\CNCF  0.78
C/C([NH3+])=C/[CH-]C/N=C\F  2.99
C[C@@]1([NH3+])[C-]=CCN[C@H]1F  3.16

---

CP1CCC=C1Cl  0.00
C=CC(=C)P(C)Cl  0.04
C=CP(C)C(=C)Cl  0.87